Calculated reaction energies (electronic energies, gas phase; reactants and products apart; closed-shell steps only; machine-learned potential)

Start: C=C(NC)S/C(C)=N/C
→ C/N=C(\C)CC(=S)NC: energy change -18.7 ± 0.6 kcal/mol  ([1,3] shift of a group)
→ C=C=NC.CNC(C)=S: energy change 15.2 ± 0.6 kcal/mol
→ C=C([N-]C)[SH+]/C(C)=N/C: energy change 59.9 ± 0.6 kcal/mol  ([1,3] hydrogen shift)

Start: Cc1[pH]ncc1Cl
→ CC1P=NC=C1Cl: energy change 6.6 ± 0.5 kcal/mol  ([1,5] hydrogen shift)
→ Cc1p[nH]cc1Cl: energy change -19.1 ± 0.5 kcal/mol  ([1,5] hydrogen shift)
→ C=C1PNC=C1Cl: energy change 8.6 ± 0.5 kcal/mol  ([1,5] hydrogen shift)

Start: C=C(C)S/C=C(\F)C1C=CC1
→ C=C/C=C/C(F)=C/SC(=C)C: energy change -15.7 ± 0.8 kcal/mol  (ring opening)
→ C#CC.F[C@@H](C=S)[C@@H]1C=CC1: energy change 36.9 ± 0.8 kcal/mol

Start: C/C(O)=C\C=N.CCC12CN1P2
→ CC[C@@]12CN1P2N/C=C\[C@@H](C)O: energy change -26.7 ± 0.8 kcal/mol  (addition)
→ CC(=O)CC=N.CCC12CN1P2: energy change -5.3 ± 0.8 kcal/mol  (hydrogen shift, carried by another molecule)
→ CC[C@@]12CN1P2[C@](C)(O)/C=C\N: energy change -20.6 ± 0.8 kcal/mol  (addition)
→ CCC12CN1P2NC/C=C(\C)O: energy change -23.0 ± 0.8 kcal/mol  (addition)

Start: CC1(F)CN1S
→ CC1=[N+]([S-])C1.F: energy change 27.4 ± 0.5 kcal/mol  (loss of hydrogen fluoride)
→ CC(C)(F)N=S: energy change -7.5 ± 2.0 kcal/mol
→ CC(F)CN=S: energy change -0.2 ± 2.0 kcal/mol
→ CC(F)/C=N/S: energy change -16.6 ± 0.4 kcal/mol
→ CC(F)/C=N\S: energy change -16.1 ± 0.4 kcal/mol
→ C=C(F)CNS: energy change -8.0 ± 0.4 kcal/mol
→ CC1(F)C=[N+]1[S-].[H][H]: energy change 49.1 ± 0.4 kcal/mol  (loss of hydrogen)

Start: CCB1OCC(C)S1
→ CCBSC(C)C=O: energy change 48.2 ± 0.6 kcal/mol
→ C=CCOB(S)CC: energy change 21.9 ± 0.6 kcal/mol
→ C/C=C/OB(S)CC: energy change 17.9 ± 0.6 kcal/mol
→ C=C(C)SB(O)CC: energy change 8.4 ± 0.6 kcal/mol
→ CCB1OCCCS1: energy change 1.8 ± 0.6 kcal/mol

Start: CCC(=N)C(C)(C)N=N
→ CCC(N)=C(C)C.N#N: energy change -50.1 ± 0.6 kcal/mol  (loss of nitrogen)
→ C/C=C(/N)C(C)(C)N=N: energy change 5.8 ± 0.6 kcal/mol  ([1,3] hydrogen shift)
→ CC.CC(C)(C#N)N=N: energy change 6.1 ± 0.6 kcal/mol  (loss of ethane)

Start: C=C1C/C(=N/C#N)C1O
→ C=C1CC(N=C=N)C1=O: energy change -6.8 ± 0.6 kcal/mol
→ C=C1CC2=NC(=N)OC12: energy change 3.9 ± 0.6 kcal/mol
→ C=C1CC(N=C=N)=C1O: energy change 0.1 ± 0.6 kcal/mol  ([1,5] hydrogen shift)

Start: C/C=C(\C[SiH3])C(C)(F)CC
→ C=C(CC)/C(=C/C)C[SiH3].F: energy change 14.4 ± 0.7 kcal/mol  (loss of hydrogen fluoride)
→ C=C.CC/C(C[SiH3])=C(/C)F: energy change 27.6 ± 0.7 kcal/mol  (loss of ethylene)
→ C=CC(=C)C(C)(F)CC.[SiH4]: energy change 30.6 ± 0.7 kcal/mol

Start: C=CN1C(=N)C1(Br)Br
→ C=C[N-]C(Br)(Br)C#[NH+]: energy change 20.7 ± 0.6 kcal/mol  (ring opening)
→ C=C/N=C(\Br)C(=N)Br: energy change -32.3 ± 0.6 kcal/mol

Start: CC[C@@H]1N[C@H]1OCC=S
→ C=CSNC(C=O)CC: energy change -16.4 ± 0.6 kcal/mol
→ CC[CH-]/[NH+]=C/OCC=S: energy change 27.8 ± 0.6 kcal/mol  (ring opening)
→ C=CS.CCC1NC1=O: energy change 7.2 ± 0.6 kcal/mol
→ CCCC(=N)OCC=S: energy change -28.2 ± 0.6 kcal/mol

Start: CS[C@@H]1C(N)=C(C)[C@H]1O
→ CS/C=C(N)/C(C)=C/O: energy change -7.3 ± 0.6 kcal/mol  (ring opening)
→ C=S.C[C@@H]1C(N)=C[C@@H]1O: energy change 31.2 ± 0.6 kcal/mol
→ C/C=C(\N)C(C=O)SC: energy change -8.5 ± 0.6 kcal/mol
→ CSC1=C(N)C(C)=C1.O: energy change 52.6 ± 0.6 kcal/mol  (loss of water)
→ CSCC(O)C(C)=C=N: energy change 5.8 ± 0.6 kcal/mol